Computed reactant, transition state and product (electronic energies, gas phase; ±1.2 kcal/mol)

O=C=C1OC1P → O=C=CP.[C-]#[O+] (loss of carbon monoxide)

9
reactant, positions in Å
O 0.31 1.95 2.75
C 0.22 1.13 1.93
C -0.15 0.40 0.88
O -0.42 -0.97 0.76
C 0.45 -0.34 -0.22
P -0.15 -0.06 -1.93
H 1.48 -0.65 -0.12
H -0.23 -1.42 -2.28
H -1.51 0.05 -1.56

9
transition state, 20.8 kcal/mol above the reactant
O -2.64 -0.58 1.65
C -1.58 -0.74 1.19
C -0.48 -0.82 0.41
O 0.19 -1.81 -0.13
C 0.60 0.10 0.26
P 0.52 1.55 -0.77
H 1.51 -0.17 0.78
H 1.82 1.52 -1.32
H -0.15 0.99 -1.87

9
product, -53.4 kcal/mol relative to the reactant
O -3.50 -0.10 1.06
C -2.75 -0.21 0.23
C 0.44 -1.24 0.58
O -0.12 -1.95 1.31
C 1.06 -0.41 -0.23
P 0.60 1.34 -0.14
H 1.77 -0.84 -0.91
H 1.90 1.88 -0.17
H 0.38 1.56 -1.52

Bond lengths, start to saddle to product (Å; atoms in order): C2–C3 1.33, 1.35, 3.37; O4–C5 1.45, 1.99, 2.47